Calculated barriers (gas phase, no zero-point energy; machine-learned potential, ±0.03 eV)

N[C@@]1(F)OCCC[C@H]1O

| product | barrier (eV) | kind |
|---|---|---|
| F.N=C1OCCCC1O | 1.60 | loss of hydrogen fluoride |
| F.NC1=C(O)CCCO1 | 1.68 | loss of hydrogen fluoride |
| N=C(F)C(O)CCCO | 2.86 |  |
| NC1(F)C=CCCO1.O | 3.33 | loss of water |
| C=CC[C@@H](O)[C@@](N)(O)F | 3.76 |  |